Computed reactions, easiest found (electronic energies, gas phase; relative to separate molecules; products apart, ions in contact; closed-shell steps only; machine-learned potential, ±2 kJ/mol)

# BO.CC(C)CN
  CC(C)([BH2-][OH2+])CN   activation energy 228 kJ/mol; ΔE = 59 kJ/mol  (addition)
  BOCN.CCC   activation energy 323 kJ/mol; ΔE = 24 kJ/mol
  BOC(C)CN.C   activation energy 395 kJ/mol; ΔE = 14 kJ/mol
  BOC.CCCN   activation energy 432 kJ/mol; ΔE = 55 kJ/mol
  BOC(C)(C)CN.[H][H]   activation energy 433 kJ/mol; ΔE = 77 kJ/mol

# C=CN(C)C.CC(=O)N/C=C\C=O
  C/C([O-])=N/C=C\C=O.CC=[N+](C)C   activation energy 132 kJ/mol; ΔE = 61 kJ/mol  (hydrogen transfer between molecules)
  CC(=O)N[C@@H](C=C=O)[C@@H](C)N(C)C   activation energy 216 kJ/mol; ΔE = -35 kJ/mol  (addition)

# FB(F)F.O=C/C=C/CCO
  O=CCC1CC[O+]1[B-](F)(F)F   activation energy 257 kJ/mol; ΔE = -32 kJ/mol

# CC/C(=C\F)SC1NO1
  CC/C(=C\F)S/C=[NH+]/[O-]   activation energy 144 kJ/mol; ΔE = -38 kJ/mol  (ring opening)